Easiest reactions found, calculated (electronic energies, gas phase; closed-shell steps only; machine-learned potential, ±0.8 kcal/mol)

**NC(=O)[C@H]1C[C@@H]1c1ccccc1**
  C=C(/C=C(/N)O)c1ccccc1   barrier 70.1 kcal/mol, energy change +13.1 kcal/mol
  C[C@H](c1ccccc1)[C@H]1OC1=N   barrier 74.3 kcal/mol, energy change +32.3 kcal/mol